Lowest calculated barriers found (electronic energies, gas phase; products apart; closed-shell steps only)

product, reaction energy, barrier (kcal/mol)

Start: N/N=C1/C=C(Cl)CNC1
NNC1=CC(Cl)=CNC1	+6.7 ± 0.6	68.8 ± 0.6  ([1,5] hydrogen shift)
C=C(Cl)C=C=NN.C=N	+52.8 ± 0.6	70.8 ± 0.6  (retro-[4+2] cycloaddition)
NNC12C=C(Cl)CN1C2	+25.0 ± 0.6	86.4 ± 0.6
Start: C=C=C(N)C(F)C#N
C=CC(=N)C(F)C#N	-16.0 ± 0.6	55.7 ± 0.6  ([1,3] hydrogen shift)
NC#CCN=C=CF	+39.4 ± 0.6	56.0 ± 0.6  ([3,3] sigmatropic shift)
C=C/C(N)=C(\F)C#N	-20.5 ± 0.6	61.8 ± 0.6  ([1,3] hydrogen shift)
C=[C-]/C([NH3+])=C(/F)C#N	+51.4 ± 0.6	65.7 ± 0.6  ([1,3] hydrogen shift)
NC1=C2CN=C2C1F	+56.8 ± 0.6	88.0 ± 0.7
C=C=C1NC(=N)C1F	+14.4 ± 0.6	89.4 ± 2.1
Start: CC/C(COS)=C(\C)CO
CC[C@@]1([C@@H](C)CO)COS1	+0.3 ± 0.7	64.4 ± 0.8
CC[C@@H]1COS[C@]1(C)CO	-18.2 ± 0.7	71.3 ± 0.7
C.C=C(CO)C(=C)COS	+20.4 ± 0.7	79.0 ± 2.1  (loss of methane)
C=C(C)/C(=C\OS)CC.O	+9.1 ± 0.7	85.2 ± 0.7  (loss of water)